Computed reactions, easiest found (electronic energies, gas phase; products apart; closed-shell steps only; from a machine-learned potential)

# C/C=C/CC(=O)N=[N+]=[N-]

| product | barrier (kcal/mol) | reaction energy (kcal/mol) | kind |
|---|---|---|---|
| C/C=C/Cc1nnno1 | 18.0 ± 0.6 | 12.9 ± 0.6 | ring closure (ring of 5) |
| C/C=C/CN=C=O.N#N | 26.8 ± 0.6 | -52.8 ± 0.6 | loss of nitrogen |
| C[C@@H]1N=NN2C(=O)C[C@@H]12 | 44.0 ± 0.6 | 6.2 ± 0.6 |  |
| C[C@@H]1[C@H]2CC(=O)N=NN12 | 48.4 ± 0.7 | 24.5 ± 0.6 |  |
| C/C=C/C=C=O.[N-]=[N+]=N | 59.5 ± 0.6 | 31.5 ± 0.7 |  |

---

# CCC/C=C/CC=[N+]=[N-]

| product | barrier (kcal/mol) | reaction energy (kcal/mol) | kind |
|---|---|---|---|
| CCC[C@@H]1[C@H]2CC=NN21 | 23.7 ± 0.7 | -5.5 ± 0.6 |  |
| CCC[C@@H]1N=N[C@H]2C[C@@H]12 | 24.2 ± 0.6 | -8.0 ± 0.6 |  |
| C=C/C=C/CCC.N#N | 30.9 ± 0.6 | -51.2 ± 0.6 | loss of nitrogen |
| CCC/C=C/C=C/N=N | 51.4 ± 0.6 | -2.8 ± 0.6 | [1,4] hydrogen shift |
| CCC/C=C1/CC=NN1 | 51.6 ± 0.6 | -19.5 ± 0.6 |  |

---

# C/C=C\CC=[N+]=[N-]

| product | barrier (kcal/mol) | reaction energy (kcal/mol) | kind |
|---|---|---|---|
| C[C@@H]1[C@@H]2CC=NN12 | 24.0 ± 0.5 | -3.4 ± 0.5 |  |
| C[C@@H]1N=N[C@@H]2C[C@H]12 | 26.2 ± 0.5 | -8.3 ± 0.5 |  |
| C=C/C=C\C.N#N | 31.0 ± 0.5 | -51.4 ± 0.5 | loss of nitrogen |
| C/C=C\C=C\N=N | 49.9 ± 0.5 | 1.5 ± 0.5 | [1,4] hydrogen shift |
| C/C=C1\CC=NN1 | 50.9 ± 0.5 | -20.5 ± 0.5 |  |
| C/C=C\C=C/N=N | 57.3 ± 0.5 | -1.9 ± 0.5 | [1,4] hydrogen shift |

---

# CP(C)(=O)C/C=C/CBr

| product | barrier (kcal/mol) | reaction energy (kcal/mol) | kind |
|---|---|---|---|
| CP(C)(O)=C/C=C/CBr | 55.4 ± 0.6 | 29.6 ± 0.6 | [1,3] hydrogen shift |
| C=P(C)(O)C/C=C/CBr | 57.5 ± 0.6 | 36.3 ± 0.6 | [1,3] hydrogen shift |
| CP12(C)CC1C(CBr)O2 | 60.7 ± 0.6 | 58.3 ± 0.6 |  |
| C=CCCBr.C=[P+](C)[O-] | 65.6 ± 0.6 | 47.6 ± 0.6 |  |
| C#CCBr.C=P(C)(C)O | 91.1 ± 0.6 | 75.6 ± 0.6 |  |

---

# C=CC/C=C\CC(=O)N=[N+]=[N-]

| product | barrier (kcal/mol) | reaction energy (kcal/mol) | kind |
|---|---|---|---|
| C=CC/C=C\Cc1nnno1 | 18.0 ± 0.8 | 13.1 ± 0.8 | ring closure (ring of 5) |
| C=CC/C=C\CN=C=O.N#N | 27.1 ± 0.8 | -52.3 ± 0.8 | loss of nitrogen |
| C[C@@H]1C[C@@H]1/C=C/C(=O)N=[N+]=[N-] | 35.0 ± 0.8 | -0.7 ± 0.8 |  |
| C=CC[C@@H]1[C@@H]2CC(=O)N=NN12 | 51.7 ± 0.8 | 24.9 ± 0.8 |  |
| C=CC/C=C\C=C=O.[N-]=[N+]=N | 60.0 ± 0.8 | 30.9 ± 0.8 |  |

---

# [N-]=[N+]=NC/C=C/CCl

| product | barrier (kcal/mol) | reaction energy (kcal/mol) | kind |
|---|---|---|---|
| C=CC(CCl)N=[N+]=[N-] | 25.5 ± 0.6 | 0.4 ± 0.6 | [3,3] sigmatropic shift |
| ClC[C@@H]1[C@H]2CN12.N#N | 40.6 ± 2.1 | -22.5 ± 0.6 | loss of nitrogen |
| N#N.N=C/C=C/CCl | 40.8 ± 2.1 | -54.4 ± 0.6 | loss of nitrogen |
| C=C=CCCl.[N-]=[N+]=N | 56.9 ± 0.6 | 29.3 ± 0.6 |  |
| N=N/N=C\C=C\CCl | 63.5 ± 0.6 | 8.8 ± 0.6 | [1,4] hydrogen shift |

---

# O=[N+]([O-])C/C=C/CP(=O)(O)O

| product | barrier (kcal/mol) | reaction energy (kcal/mol) | kind |
|---|---|---|---|
| C=CC(CP(=O)(O)O)ON=O | 40.8 ± 0.8 | 3.7 ± 0.8 | [2,3] sigmatropic shift |
| O=NOC/C=C/CP(=O)(O)O | 62.1 ± 0.8 | 4.0 ± 0.8 | [1,2] shift of a group |
| C=C=CCP(=O)(O)O.O=NO | 65.5 ± 0.8 | 31.0 ± 0.8 |  |
| O=P(O)(O)C/C=C/C=[N+](\[O-])O | 66.9 ± 0.8 | 8.2 ± 0.8 | [1,3] hydrogen shift |
| C=CC=C.O=NOP(=O)(O)O | 83.1 ± 0.8 | 9.4 ± 0.8 | loss of butadiene |
| O=NC/C=C/CP1(O)(O)OO1 | 98.8 ± 0.8 | 73.2 ± 0.8 |  |

---

# O=S(=O)(O)OC/C=C/CO

| product | barrier (kcal/mol) | reaction energy (kcal/mol) | kind |
|---|---|---|---|
| C=CC(CO)OS(=O)(=O)O | 33.2 ± 0.7 | -3.0 ± 0.7 | [3,3] sigmatropic shift |
| O=S1(=O)OCC(CCO)O1 | 41.0 ± 0.7 | -8.6 ± 0.7 |  |
| O=S1(=O)OCCC(CO)O1 | 44.8 ± 0.7 | -15.5 ± 0.7 |  |
| C=C=CCO.O=S(=O)(O)O | 57.5 ± 0.7 | 26.1 ± 0.7 |  |